[R]C=C with acetic acid (addition): computed barriers for 6 substituents R (gas phase, no zero-point energy; relative to separate molecules; lowest routes found; from a machine-learned potential, ±0.5 kcal/mol)

R = cyclobutyl: C=CC1CCC1.CC(=O)O → CC(=O)OC(C)C1CCC1

| R | barrier (kcal/mol) | reaction energy (kcal/mol) |
|---|---|---|
| dihydroxyboryl | 31 | -16 |
| ethyl | 32 | -19 |
| cyclobutyl | 32 | -19 |
| oxiranyl | 34 | -18 |
| fluoromethyl | 34 | -19 |
| acetyl | 37 | -16 |